Calculated reaction path (gas phase, no zero-point energy; ±0.7 kcal/mol)

C=C(S)C(=C)C(C)(O)CC → CCC(C)(O)C1=C(S)CC1 (ring closure (ring of 4))

Start (Å)
C 0.09 -2.17 -2.13
C -0.57 -1.68 -1.07
S -1.23 -2.81 0.12
C -0.79 -0.22 -0.91
C -1.40 0.44 -1.90
C -0.25 0.48 0.34
C -0.27 2.00 0.21
O -1.15 0.11 1.40
C 1.16 -0.04 0.63
C 1.81 0.51 1.89
H 0.23 -3.23 -2.26
H 0.50 -1.50 -2.87
H -1.64 -1.87 0.99
H -1.77 -0.10 -2.76
H -1.55 1.51 -1.88
H 0.37 2.33 -0.61
H -1.28 2.35 0.04
H 0.09 2.45 1.13
H -0.78 0.44 2.22
H 1.79 0.20 -0.24
H 1.12 -1.12 0.69
H 1.22 0.29 2.78
H 2.78 0.05 2.04
H 1.96 1.59 1.85

Saddle point (Å), 37.9 kcal/mol above the start
C -0.44 -1.91 -2.42
C -0.52 -1.72 -1.01
S -0.70 -3.04 0.13
C -0.56 -0.36 -0.82
C -0.99 0.13 -2.09
C -0.18 0.44 0.40
C -0.34 1.93 0.15
O -1.12 0.03 1.41
C 1.25 0.08 0.83
C 1.72 0.73 2.12
H -0.94 -2.74 -2.91
H 0.43 -1.52 -2.93
H -1.31 -2.33 1.08
H -1.95 -0.19 -2.47
H -0.63 1.07 -2.52
H 0.37 2.28 -0.61
H -1.35 2.15 -0.19
H -0.15 2.49 1.06
H -0.92 0.51 2.21
H 1.92 0.35 0.01
H 1.30 -1.01 0.92
H 1.08 0.46 2.96
H 2.72 0.39 2.37
H 1.75 1.81 2.05

Product (Å), 1.2 kcal/mol from the start
C -0.54 -1.77 -2.44
C -0.73 -1.87 -0.94
S -1.26 -3.24 -0.02
C -0.34 -0.60 -0.70
C -0.10 -0.30 -2.17
C -0.18 0.26 0.50
C -0.96 1.56 0.32
O -0.73 -0.48 1.60
C 1.32 0.52 0.73
C 1.64 1.39 1.94
H -1.45 -1.87 -3.03
H 0.23 -2.41 -2.85
H -1.24 -2.62 1.16
H -0.75 0.45 -2.61
H 0.94 -0.08 -2.44
H -0.56 2.14 -0.51
H -2.01 1.33 0.12
H -0.91 2.18 1.22
H -0.66 0.07 2.39
H 1.72 0.99 -0.17
H 1.80 -0.45 0.83
H 1.22 0.97 2.86
H 2.72 1.45 2.09
H 1.27 2.40 1.83

Changing bonds at start, saddle and product (Å; atoms numbered as listed): C1-C5 3.01, 2.14, 1.56


COC(=O)CC(=O)OC(C)C[N+](=O)[O-] → C=C(C)OC(=O)CC(=O)OC.O=NO

Start (Å)
C 0.09 -0.62 -1.68
C 0.29 -0.32 -0.22
O 0.46 -1.13 0.65
O 0.26 1.01 -0.01
C 0.38 1.43 1.36
C 1.83 1.47 1.79
C -0.25 2.80 1.41
C 0.18 -2.10 -1.92
O 1.17 -2.68 -2.28
O -0.99 -2.70 -1.68
C -0.96 -4.13 -1.80
N -1.69 2.74 1.00
O -2.09 3.61 0.24
O -2.37 1.85 1.47
H -0.88 -0.23 -1.98
H 0.86 -0.12 -2.26
H -0.19 0.74 1.98
H 1.91 1.80 2.82
H 2.26 0.48 1.71
H 2.40 2.16 1.15
H 0.23 3.50 0.73
H -0.24 3.19 2.42
H -1.97 -4.46 -1.56
H -0.24 -4.54 -1.10
H -0.69 -4.42 -2.81

Saddle point (Å), 55.6 kcal/mol above the start
C 0.23 -0.57 -1.88
C 0.25 -0.14 -0.43
O 0.04 -0.85 0.51
O 0.52 1.18 -0.35
C 0.56 1.72 0.98
C 1.78 1.32 1.78
C 0.00 2.98 1.05
C 0.29 -2.07 -1.97
O 1.30 -2.71 -2.07
O -0.94 -2.60 -1.91
C -0.96 -4.04 -1.88
N -1.82 2.44 1.92
O -2.83 3.02 2.22
O -1.68 1.20 2.12
H -0.68 -0.18 -2.33
H 1.09 -0.14 -2.39
H -0.53 1.17 1.64
H 1.75 1.82 2.75
H 1.80 0.25 1.95
H 2.69 1.61 1.27
H -0.47 3.44 0.20
H 0.26 3.64 1.88
H -2.00 -4.31 -1.76
H -0.36 -4.40 -1.05
H -0.55 -4.44 -2.81

Product (Å), 10.7 kcal/mol from the start
C 0.53 -0.37 -2.03
C 0.42 0.17 -0.63
O -0.05 -0.43 0.30
O 0.91 1.42 -0.56
C 0.93 2.02 0.72
C 2.01 1.52 1.60
C 0.05 2.98 0.96
C 0.20 -1.84 -2.05
O 1.02 -2.71 -1.93
O -1.11 -2.04 -2.20
C -1.50 -3.42 -2.12
N -2.12 0.96 2.61
O -2.64 1.31 3.61
O -1.02 0.15 2.88
H -0.16 0.19 -2.66
H 1.54 -0.22 -2.39
H -0.68 -0.05 1.98
H 2.01 2.06 2.54
H 1.88 0.46 1.81
H 2.98 1.65 1.12
H -0.69 3.26 0.23
H 0.07 3.50 1.91
H -2.58 -3.43 -2.27
H -1.25 -3.82 -1.14
H -1.00 -4.00 -2.89

Changing bonds at start, saddle and product (Å; atoms numbered as listed): C5-H17 1.09, 1.39, 2.91; C7-N12 1.50, 2.09, 3.40; O14-H17 2.50, 1.25, 0.98


C=NC(C)(CC)SCN → CCC1(C)NCNCS1

Start (Å)
C 1.53 -0.80 1.62
N 0.30 -0.62 1.36
C -0.14 0.48 0.51
C -0.71 1.55 1.44
C -1.22 -0.08 -0.43
C -2.47 -0.58 0.29
S 1.16 1.36 -0.45
C 1.47 0.27 -1.85
N 2.14 -0.97 -1.49
H 1.79 -1.61 2.29
H 2.33 -0.18 1.21
H -1.25 2.30 0.87
H -1.37 1.09 2.17
H 0.10 2.04 1.98
H -1.49 0.71 -1.14
H -0.79 -0.90 -1.00
H -3.14 -1.07 -0.42
H -3.02 0.24 0.75
H -2.21 -1.29 1.06
H 2.14 0.86 -2.48
H 0.54 0.14 -2.40
H 2.40 -1.47 -2.34
H 1.51 -1.57 -0.98

Saddle point (Å), 45.3 kcal/mol above the start
C 1.73 -0.60 0.66
N 0.31 -0.76 0.63
C -0.37 0.42 0.23
C -0.49 1.47 1.33
C -1.72 0.06 -0.38
C -2.63 -0.69 0.58
S 0.61 1.40 -1.16
C 1.81 0.16 -1.75
N 1.96 -0.97 -0.81
H 2.22 -1.36 1.26
H 2.13 0.39 0.87
H -0.94 2.39 0.95
H -1.11 1.07 2.13
H 0.49 1.70 1.74
H -2.21 0.98 -0.72
H -1.54 -0.55 -1.26
H -3.55 -0.98 0.08
H -2.90 -0.09 1.45
H -2.14 -1.59 0.94
H 2.77 0.68 -1.86
H 1.51 -0.25 -2.71
H 2.78 -1.54 -1.04
H 0.88 -1.41 -0.63

Product (Å), -12.0 kcal/mol from the start
C 1.79 -0.78 0.65
N 0.35 -0.78 0.55
C -0.25 0.48 0.15
C -0.42 1.39 1.36
C -1.59 0.20 -0.54
C -2.60 -0.56 0.32
S 0.84 1.41 -1.04
C 1.66 -0.08 -1.68
N 2.43 -0.80 -0.68
H 2.12 -1.66 1.20
H 2.08 0.11 1.22
H -0.84 2.35 1.06
H -1.09 0.92 2.08
H 0.53 1.57 1.85
H -2.01 1.15 -0.86
H -1.38 -0.37 -1.45
H -3.48 -0.80 -0.28
H -2.93 0.04 1.16
H -2.19 -1.48 0.71
H 2.30 0.22 -2.50
H 0.88 -0.73 -2.08
H 3.35 -0.37 -0.61
H 0.05 -1.53 -0.05

Bond lengths, start to saddle to product (Å; atoms in order): N9-H23 1.01, 1.18, 2.57; C1-N9 3.18, 1.53, 1.48; N2-H23 2.80, 1.52, 1.01